Loss of ethane, calculated barrier and reaction energy (gas phase, electronic energies; products apart; closed-shell steps only; from a machine-learned potential)

(barrier, reaction energy; eV)
CC[C@H](C)[C@@](S)(Br)CC>>CC.CCC(C)C(=S)Br  3.45 ± 0.03  0.71 ± 0.03
CC[C@H]1N=C(CO)C[C@@H]1C>>CC.CC1C=NC(CO)=C1  3.48 ± 0.03  1.12 ± 0.03
CCC(S)(CC=O)C(=O)Cl>>CC.O=CCC(=S)C(=O)Cl  3.41 ± 0.03  1.07 ± 0.03
CCC(=N)[C@H](C)C[C@H](C)Cl>>CC.C[C@@H](C#N)C[C@H](C)Cl  4.37 ± 0.03  0.27 ± 0.03
CC[C@]1(N)OCC[C@@H]1C>>CC.CC1CCOC1=N  4.29 ± 0.09  0.37 ± 0.03
CCC(O)=C=CC(C)SN>>CC.CC(C=C=C=O)SN  4.03 ± 0.09  0.74 ± 0.03
C=NCC(N)CC>>C=NCC=N.CC  4.48 ± 0.02  0.87 ± 0.02
C=CC(F)(CC)NC>>C=C/C(F)=N\C.CC  4.85 ± 0.02  0.75 ± 0.02
CC[C@H](C)[C@@](O)(S)CC>>CC.CCC(C)C(=O)S  3.71 ± 0.03  0.12 ± 0.03
CCC(C)(C=N)CC>>CC.CCC(C)=C=N  3.76 ± 0.09  1.20 ± 0.02